Calculated start, saddle point and product (electronic energies, gas phase; ±0.6 kcal/mol)

COC(=O)C1=NCCO1 → COC(=O)C(=O)N1CC1 ([1,3] shift of a group)

Reactant (Å):
O -0.24 0.55 -1.56
C -0.22 0.03 -0.32
N -0.86 -1.04 -0.07
C -1.53 -1.40 -1.34
C -0.94 -0.43 -2.37
C 0.54 0.83 0.69
O 0.80 1.99 0.54
O 0.88 0.09 1.74
C 1.60 0.81 2.75
H -1.33 -2.44 -1.57
H -2.60 -1.27 -1.21
H -1.67 0.10 -2.97
H -0.20 -0.90 -3.02
H 1.85 0.07 3.50
H 2.49 1.26 2.33
H 0.97 1.59 3.17

Transition state (Å), 60.5 kcal/mol above it:
O -0.18 1.06 -1.63
C -0.06 0.36 -0.62
N -0.37 -0.92 -0.46
C -1.51 -1.44 -1.29
C -0.93 -0.96 -2.51
C 0.52 1.03 0.64
O 0.67 2.22 0.72
O 0.83 0.15 1.60
C 1.38 0.75 2.77
H -1.52 -2.51 -1.16
H -2.46 -0.99 -1.01
H -1.35 -0.15 -3.08
H -0.03 -1.43 -2.86
H 1.53 -0.07 3.47
H 2.32 1.24 2.54
H 0.69 1.49 3.18

Product (Å), at 16.8 kcal/mol:
O 0.27 1.58 -1.91
C 0.28 0.76 -1.03
N 0.24 -0.61 -1.23
C -0.92 -1.40 -0.85
C -0.60 -1.14 -2.28
C 0.46 1.21 0.44
O 0.60 2.36 0.75
O 0.43 0.18 1.29
C 0.61 0.56 2.66
H -0.70 -2.36 -0.40
H -1.76 -0.86 -0.43
H -1.20 -0.42 -2.83
H -0.14 -1.93 -2.87
H 0.61 -0.37 3.22
H 1.56 1.07 2.78
H -0.19 1.21 2.98

Changing bonds at start, saddle and product (Å; atoms numbered as listed): O1–C5 1.45, 2.33, 2.88; N3–C5 2.38, 2.12, 1.45